Easiest reactions found, calculated (gas phase, no zero-point energy; products apart; closed-shell steps only; machine-learned potential)

**CC(=O)N/C=C(\O)C[Si](C)(C)C**
1. C=C(O)CNC(C)=O.C=[Si](C)C; activation energy 64.9 ± 0.8 kcal/mol, energy change 56.8 ± 0.9 kcal/mol
2. CC(O)/N=C\C(=O)C[Si](C)(C)C; activation energy 65.8 ± 0.9 kcal/mol, energy change 20.8 ± 0.8 kcal/mol
3. C=C([O-])[NH2+]/C=C(\O)C[Si](C)(C)C; activation energy 78.0 ± 0.9 kcal/mol, energy change 42.1 ± 0.8 kcal/mol  ([1,3] hydrogen shift)
**C/C=C(/CC)C(O)C[SiH3]**
1. C=C/C(=C\C)CC.O[SiH3]; activation energy 37.8 ± 0.6 kcal/mol, energy change -10.9 ± 0.6 kcal/mol
2. C=C/C(=C/C[SiH3])CC.O; activation energy 61.7 ± 0.7 kcal/mol, energy change 8.1 ± 0.6 kcal/mol  (loss of water)
3. C/C=C(\C=C\[SiH3])CC.O; activation energy 62.5 ± 0.6 kcal/mol, energy change 7.6 ± 0.6 kcal/mol  (loss of water)
4. C/C=C(\C=O)CC.C[SiH3]; activation energy 85.2 ± 0.7 kcal/mol, energy change 7.1 ± 0.6 kcal/mol
**C/C(O)=C/c1cccs1**
1. CC(=O)/C=C1\CC=CS1; activation energy 30.3 ± 0.6 kcal/mol, energy change 8.1 ± 0.6 kcal/mol  ([1,5] hydrogen shift)
2. CC(=O)/C=C/C=C\C=S; activation energy 57.0 ± 2.1 kcal/mol, energy change 25.2 ± 0.6 kcal/mol
3. CC(=O)[C@@H]1[C@H]2C=CS[C@H]21; activation energy 57.4 ± 2.1 kcal/mol, energy change 16.5 ± 0.6 kcal/mol
4. C=C=Cc1cccs1.O; activation energy 86.4 ± 0.7 kcal/mol, energy change 32.6 ± 0.6 kcal/mol  (loss of water)
5. C=C(O)/C=C1/CC=CS1; activation energy 91.5 ± 0.7 kcal/mol, energy change 21.9 ± 0.6 kcal/mol  ([1,5] hydrogen shift)
6. C.O=C=Cc1cccs1; activation energy 91.8 ± 0.6 kcal/mol, energy change 19.9 ± 0.6 kcal/mol  (loss of methane)